Easiest calculated reactions found for C=CC1=CCC1, by partner (electronic energies, gas phase; relative to separate molecules)

| partner | products | barrier (kJ/mol) | reaction energy (kJ/mol) |
|---|---|---|---|
| formic acid | O[C@H]1CC=C2CC[C@@H]2O1 | 153 ± 2 | -39 ± 2 |
| phosphine | PCC=C1CCC1 | 144 ± 9 | -98 ± 2 |
| pyrrole | C/C=C1/CCC1c1cc[nH]c1 | 187 ± 3 | -105 ± 3 |
| formonitrile oxide | C1=NOC(C2=CCC2)C1 | 51 ± 3 | -175 ± 3 |